Hydrogen shift, calculated barrier (gas phase, no zero-point energy; closed-shell steps only; ±0.6 kcal/mol)

(barrier; kcal/mol)
- C[C@H]1NCC[C@H](Cl)[C@H]1P → C[C@H]1[NH2+]C[CH-][C@H](Cl)[C@H]1P: 76.6
- O=C1CC=NC=N1 → Oc1ccncn1: 50.2
- CC1=NC=C(O)OC1 → CC1=NCC(O)=[O+][CH-]1: 47.8
- CN1NCNC=C1S → CN1[NH2+]C[N-]C=C1S: 63.6
- CCOC1=CCNC(Cl)=C1 → CCOC1=C[CH-][NH+]=C(Cl)C1: 55.4
- N=C1CC=CN1 → [NH-]C1=CC=C[NH2+]1: 76.5
- C[C@H]1C[C@](C)([C@H](C)F)O1 → C[C@H]1[CH-][C@](C)([C@H](C)F)[OH+]1: 95.1
- C/C=C1\CCNCN1 → C/C=C1\[CH-]CNC[NH2+]1: 78.9
- N=C1OCC(Br)C1=N → N=C1[OH+]CC(Br)=C1[NH-]: 82.7
- C=CP1CNOC1 → C=CP1[CH-]O[NH2+]C1: 67.7